Addition, calculated (electronic energies, gas phase; relative to separate molecules; closed-shell steps only; ±0.8 kcal/mol)

(barrier, reaction energy; kcal/mol)
- BrC1CN1.C=CC=C → C/C=C\C[C@@H]1N[C@@H]1Br: 56.3, -24.0
- C=[N+](C)[O-].OCCC1CN1 → CN(O)C[C@@H](CO)[C@H]1CN1: 46.8, -21.0
- C=P(C)(C)C.O=C(O)CC1CN1 → CP(C)(C)(C)N1CC1CC(=O)O: 11.8, -11.2
- CC(=O)C1CN1.CCO → C[C@@H](O)[C@](C)(O)[C@@H]1CN1: 74.8, -14.5
- SC1CN1.c1ccncc1 → S[C@@H]1N[C@@H]1[C@@H]1C=CCN=C1: 70.7, 7.9
- CC(C)=CC=N.OCN1NO1 → CC(C)C(C=N)N1ON1CO: 72.7, -17.6
- C=NC=C=C=O.CSC=O → O=C=C/C=N\CCSC=O: 38.8, -38.7
- CC#CPCC.O=CCC(=O)O → CCP=C=C(C)OC(O)CC=O: 45.6, 5.9
- CC/C(F)=N/C.CCC(S)CC → CCC(CC)SN(C)C(F)CC: 82.7, -4.2
- C=C1NC1=O.FC1=CCN=N1 → O=C1NC1Cn1nccc1F: 28.0, -54.3